Calculated reactions, lowest barriers found (electronic energies, gas phase; products apart)

product, barrier, reaction energy (kcal/mol)

C#C[C@@]12C=C(ON)[C@@H]1OC2
C#CC1=CC(ON)=COC1	32 ± 2	-31 ± 1
C#CC1=CC(ON)=C1.C=O	54 ± 1	+41 ± 1
C#CC1(C=O)C=C(ON)C1	56 ± 1	-21 ± 1

* * *

C[C@@]1(Cl)NCC(=S)O[C@@H]1F
CC1=NCC(=S)OC1F.Cl	28 ± 1	+12 ± 1
C[C@@]1(Cl)NC=C(S)O[C@@H]1F	56 ± 1	+5 ± 1
C[C@]1(Cl)[C@@H](F)O[C@@]2(S)CN12	62 ± 1	+28 ± 1
CC(Cl)(NCC=S)C(=O)F	70 ± 1	+2 ± 1
C[C@@](Cl)(NC=C=S)[C@H](O)F	74 ± 1	+23 ± 1